[4+2] cycloaddition, calculated reaction energy (gas phase, no zero-point energy; relative to separate molecules; closed-shell steps only; machine-learned potential, ±0.7 kcal/mol)

(reaction energy; kcal/mol)
C/C(C=O)=C\Cl.O=CC1=NCC1>>CC1=CO[C@@]2(C=O)CCN2[C@@H]1Cl  -22
C1=CCC=C1.S=C=S>>S=C1S[C@@H]2C=C[C@H]1C2  -5
C=C([SiH3])C=S.CC1=CNSC1>>C[C@@]12CSN[C@@H]1SC=C([SiH3])C2  -43
S=C=S.c1ccncc1>>S=C1SC2C=CN1C=C2  +43
C=CC(=C)C.S=C=S>>CC1=CCSC(=S)C1  -14
C=CC(=C)C.S=C=S>>CC1=CCC(=S)SC1  -14
CC/C=C/OCl.CCc1cnno1>>CC[C@@H]1[C@@H](OCl)N2N=C[C@]1(CC)O2  +9
S=C=S.c1ccncc1>>S=C1S[C@@H]2C=C[C@H]1N=C2  +22
S=C=S.c1ccncc1>>S=C1S[C@@H]2C=C[C@H]1C=N2  +22
CC#C[SiH2]O.Cn1ocnc1=S>>CC1=C([SiH2]O)SC2=NC1ON2C  +21